Isomers, calculated energies in kcal/mol (gas phase, no zero-point energy; best shapes found; from a machine-learned potential, ±0.6 kcal/mol)

isomer,energy
O=C/C=C/CC(F)C=O,0.0
C=C/C=C/OC(F)C=O,16.1
C=C/C=C\OC(F)C=O,16.4
C=CC(C=O)O/C=C\F,26.6
C=C/C(=C\O)O/C=C\F,30.6

---

isomer,energy
C[C@@]1(c2ccc(S)o2)N[C@H]1N,0.0
CC(N)(C#CCC(=O)S)C=N,12.8
C=C(C#CCC(=O)S)C(N)N,14.2
C[C@@]1(C#CCC(=O)S)N[C@H]1N,23.8
C[C@@]1(C#CCC(O)=S)N[C@H]1N,27.4

---

isomer,energy
CCC1CON=C1Cl,0.0
C/C=C/C/C(Cl)=N\O,8.6
C/C=C\C/C(Cl)=N\O,9.6
CC[C@@H]1C[C@]1(Cl)N=O,29.0

---

isomer,energy
C=NC(=N)C(C)OCF,0.0
CC1N/C1=N\COCF,23.7
CC1CN=C1NOCF,39.3
C=N/C(=C/C)NOCF,40.5

---

isomer,energy
C=NO/C(C)=N\C,0.0
C=NC1(C)ON1C,15.3
C=NC1(C)CNO1,16.6

---

isomer,energy
CC[C@@H]1C[C@H](S)C=C1C,0.0
CC[C@@H]1C[C@@H]2S[C@@H]2[C@H]1C,0.0
CC[C@@H]1C[C@H]2C[C@]1(C)S2,5.6
CCC(C)/C(C)=C\C=S,12.4
CC/C(C)=C(C)/C=C/S,15.3
CC/C=C(C)/C=C(\C)S,16.0
CC#CC(S)CCCC,31.3